Easiest reactions found, calculated (gas phase, no zero-point energy; reactants and products apart)

product, reaction energy, barrier (kcal/mol)

Start: CB(N)S.NC(=S)C1=CS1
CB(S)[NH2+]/C=C(/[S-])C(N)=S	-19.3 ± 0.7	10.0 ± 0.7


Start: O=C1CC[SiH](O)N1
OC1=N[SiH](O)CC1	14.1 ± 0.5	48.3 ± 0.5  ([1,3] hydrogen shift)
O=C1CC[SiH]([O-])[NH2+]1	43.4 ± 0.5	55.4 ± 0.5  ([1,3] hydrogen shift)
[O-][SiH]1CCC(O)=[NH+]1	41.8 ± 0.5	60.0 ± 0.5  ([1,5] hydrogen shift)
CCC(=O)N[SiH]=O	34.5 ± 0.5	67.5 ± 0.5
N=C1CC[SiH](O)O1	6.2 ± 0.5	70.3 ± 0.5  ([1,3] shift of a group)
OC1=CC[SiH](O)N1	24.3 ± 0.5	72.9 ± 0.5  ([1,3] hydrogen shift)
CC[SiH](O)N=C=O	0.8 ± 0.5	101.1 ± 0.5


Start: N#C/N=N/C1=CC1
C=C[C]/N=N/C#N	-26.3 ± 0.5	18.6 ± 0.5  (ring opening)


Start: C=C(O)C(O)(/N=C/OC)OC
C=C(O)C(=O)/N=C/OC.CO	1.7 ± 0.8	38.5 ± 0.8  (loss of methanol)
C=C(O)/C(O)=N/COC.C=O	18.4 ± 0.8	50.6 ± 0.8  (loss of formaldehyde)
C=O.CO/C=N/C(O)=C(/C)O	14.2 ± 0.8	52.4 ± 0.8  (loss of formaldehyde)
CO/C=N/C(O)(OC)C(C)=O	-13.2 ± 0.8	61.8 ± 0.8  ([1,3] hydrogen shift)


Start: F[C@@]1(Br)COC[C@H]1Cl
F[C@]1(Cl)COC[C@@H]1Br	-1.4 ± 0.6	46.7 ± 0.6
Br.FC1=COCC1Cl	19.4 ± 0.6	56.6 ± 0.6  (loss of hydrogen bromide)
Br.FC1=C(Cl)COC1	21.8 ± 0.6	58.9 ± 0.6  (loss of hydrogen bromide)
Cl.FC1(Br)C=COC1	10.1 ± 0.6	61.8 ± 0.6  (loss of hydrogen chloride)
F[C@H]1[C@H](Cl)CO[C@H]1Br	-3.4 ± 0.6	67.9 ± 0.6
ClC1COC=C1Br.F	8.4 ± 0.6	68.8 ± 0.6  (loss of hydrogen fluoride)
F[C@@]1(Br)CO[C@@H](Cl)C1	-6.3 ± 0.6	69.7 ± 0.6
C[C@@H](Cl)[C@](F)(Br)C=O	-2.7 ± 0.6	83.8 ± 2.1


Start: C=N/C(=C/C)C(CO)CF
C=N/C(=C\CF)CC.C=O	21.2 ± 0.7	45.3 ± 0.7  (loss of formaldehyde)
C=C/C(=N\C)C(CO)CF	-1.4 ± 0.7	67.1 ± 0.7  ([1,5] hydrogen shift)
C=N[C@@H]1[C@@H](CF)CO[C@@H]1C	-6.9 ± 0.7	75.8 ± 0.7
C/C=C1/NC[C@@H](O)[C@@H]1CF	-16.9 ± 0.7	96.9 ± 0.7


Start: CSC(O)/C(O)=C(\C)O
C/C(O)=C(/O)C=O.CS	5.5 ± 0.6	40.6 ± 0.6  (loss of methanethiol)
CS/C=C(\O)C(C)=O.O	-0.1 ± 0.6	43.5 ± 0.7  (loss of water)
C=C(O)/C(O)=C\O.CS	24.7 ± 0.6	55.5 ± 0.7  (loss of methanethiol)


Start: C=CC(O)=C1CCC1
OC1=CCC12CCC2	7.5 ± 0.3	46.7 ± 0.3  (ring closure (ring of 4))
C/C=C(\O)C1=CCC1	-0.9 ± 0.3	71.2 ± 0.3  ([1,5] hydrogen shift)
C/C=C(/O)[C@]12C[C@H]1C2	20.1 ± 0.3	80.9 ± 0.3
C=C=C=C1CCC1.O	37.2 ± 0.3	90.8 ± 0.3  (loss of water)